Addition: 6 computed examples (gas phase, electronic energies; relative to separate molecules; closed-shell steps only)

(barrier; kcal/mol)
CCC#N.c1ccoc1>>C[C@@H](C#N)[C@@H]1C=CCO1  63.3 ± 0.6
C=C/C=C/OC.N#CCF>>COC/C=C\CC(F)C#N  56.6 ± 2.1
C=CC=C.N#CCC(F)(F)F>>C=CC(C)N=C=CC(F)(F)F  41.1 ± 0.8
C=COC.N#CCC(=O)O>>COC(C)OC(=O)CC#N  19.2 ± 0.7
F.N#CCCN>>N=C(F)CCN  44.5 ± 0.4
C=C=CO.O=C=CC(O)Cl>>C=C(C=O)/C(O)=C/C(O)Cl  7.5 ± 0.7